FC(F)(F)O/C=C/CCl with 6 partners: lowest computed barriers found (gas phase, no zero-point energy; relative to the pair in contact; products in contact; machine-learned potential)

barrier and reaction energy in kcal/mol
methanethiolate → CSC/C=C/OC(F)(F)F.[Cl-]   3.7 ± 0.8   -37.7 ± 0.8
hydroperoxide ion → OOC([CH-]OC(F)(F)F)CCl   8.3 ± 0.8   7.8 ± 0.8
nitronium → O=NOC(/C=[O+]\C(F)(F)F)CCl   14.7 ± 2.2   -37.1 ± 2.2
methaniminium → [NH3+]CC(/C=C/Cl)OC(F)(F)F   19.8 ± 0.8   -25.0 ± 0.8
bromide → FC(F)(F)O/C=C/CBr.[Cl-]   20.8 ± 0.7   4.2 ± 0.8
chloride → C=CC(Cl)OC(F)(F)F.[Cl-]   24.7 ± 0.7   3.2 ± 0.7